Isomers, calculated energies in kcal/mol (gas phase, no zero-point energy; best shapes found; machine-learned potential, ±0.7 kcal/mol)

CC(C)(C=O)C(Br)=C=C=O  0.0
C=C(C)C(Br)=C=COC=O  2.2
CC(C)=C(Br)C#COC=O  11.1